Isomers by computed energy, eV (electronic energies, gas phase; best shapes found; machine-learned potential, ±0.03 eV)

isomer,energy
CCC1NC(=S)N(C#N)C1=O,0.00
CCC(N=C=S)/C(O)=N/C#N,0.70
CCc1[nH]c(=S)n(C#N)c1O,0.71
CCc1nc(S)n(C#N)c1O,1.03
CCC(=C=O)NC(=S)NC#N,1.43
CCC(=N/C=S)/C(O)=N/C#N,1.46
CCC(=C=O)NC(=S)N=C=N,1.66
CC[C@@]12N[C@]1(S)N(C#N)C2=O,2.46

isomer,energy
COP(=O)(CCCCCN)OC,0.00
COP1(O)(OC)CCCC1CN,1.81
COP1(O)(OC)CC1CCCN,2.61

isomer,energy
C=CC(C)(C)C/N=C\Cl,0.00
C=CC(C)(C)C(Cl)N=C,0.25
C=CC(C)(C)C/C=N/Cl,0.81
C=CC(C)(C)C1CN1Cl,1.59

isomer,energy
C[C@@]1(C=O)S[C@@H]1CF,0.00
C=C(C=O)C(S)CF,0.18
O/C=C1/CSC1CF,0.43
C=C1[C@@H](O)S[C@@H]1CF,0.47
FCC(S)C1=COC1,1.35